CCOS(C)(=O)=O with 6 partners: lowest computed barriers found (gas phase, no zero-point energy; relative to separate molecules; products in contact; closed-shell steps only; ±0.7 kcal/mol)

formic acid: C=S(=O)(OCC)OC(O)O, barrier 51 kcal/mol, ΔE 46 kcal/mol
phosphaethene: CCOS12(C)([O-])C[PH+]1O2, barrier 38 kcal/mol, ΔE 25 kcal/mol
hydroxyborane: CCO[SH](C)(=O)OBO, barrier 28 kcal/mol, ΔE 13 kcal/mol
methyl azide: CCN=[N+]=NC.CS(=O)(=O)[O-], barrier 41 kcal/mol, ΔE 22 kcal/mol
methyl hydroperoxide: CCOS(C)(=O)(O)OOC, barrier 44 kcal/mol, ΔE 39 kcal/mol
hydroxylamine: CCOS(C)(=O)(O)ON, barrier 42 kcal/mol, ΔE 35 kcal/mol